Isomers by computed energy, eV (gas phase, no zero-point energy; best shapes found)

isomer,energy
N/C=C1\N(CN)C1(F)CS,0.00
NC[N-]/C(C=[NH2+])=C(/F)CS,0.35 ± 0.03
NC[N-]/C(C=[NH2+])=C(\F)CS,0.44 ± 0.09